Calculated reaction energies (gas phase, no zero-point energy; reactants and products apart; from a machine-learned potential)

**Br.CC(=O)O[SiH2]Cl**

| product | reaction energy (kcal/mol) |
|---|---|
| CC(=O)O[SiH](Cl)Br.[H][H] | -18.1 ± 0.5 |

* * *

**COC(F)(Cl)C(C)=S**

| product | reaction energy (kcal/mol) |
|---|---|
| C/C(S)=C(\F)Cl.C=O | 21.9 ± 0.6 |
| C=C1SC1(F)OC.Cl | 29.3 ± 0.6 |
| C=C(S)C(F)(Cl)OC | 3.0 ± 0.6 |
| CC(=S)C(=O)F.CCl | -3.3 ± 0.6 |
| COS/C(C)=C(/F)Cl | 20.0 ± 0.6 |
| C[C@@]1(S)CO[C@]1(F)Cl | -0.8 ± 0.6 |

* * *

**NC[SiH2]Cl.Nc1ccccc1**

| product | reaction energy (kcal/mol) |
|---|---|
| NC[SiH](Cl)C1(N)C=CCC=C1 | 7.7 ± 0.8 |
| NC[Si@@H](Cl)[C@@H]1C=CCC=C1N | 0.1 ± 0.8 |
| NC[Si@@H](Cl)[C@@H]1C=CCC(N)=C1 | 0.1 ± 0.8 |
| NC[Si@@H](Cl)[C@H]1C=C[C@H](N)C=C1 | 7.1 ± 0.8 |

* * *

**C#CC[SiH2]Cl.C=COC**

| product | reaction energy (kcal/mol) |
|---|---|
| COC(C)C=C=C[SiH2]Cl | -26.4 ± 0.6 |
| C=C=CCC(OC)[SiH2]Cl | -14.8 ± 0.6 |
| C.C#CC[SiH](Cl)OC=C | -45.0 ± 0.6 |
| C/C=C(\CC=O)C[SiH2]Cl | -55.1 ± 0.6 |

* * *

**C#CN(C)C(=C)C**

| product | reaction energy (kcal/mol) |
|---|---|
| CC1=[N+](C)[C-]=CC1 | 8.1 ± 0.5 |
| C#CC.C=C=NC | 21.4 ± 0.5 |
| C=C(C)C1=CN1C | 28.2 ± 0.5 |
| CC1=CCC(C)=N1 | -51.2 ± 0.5 |

* * *

**C=CC=C.COc1ccc([SiH2]Cl)cc1**

| product | reaction energy (kcal/mol) |
|---|---|
| C=C[C@@H]1C[C@@H]2C=C([SiH2]Cl)[C@H]1C=C2OC | 2.1 ± 1.0 |
| CO[C@@]12C=CC([SiH2]Cl)=C[C@@H]1CC=CC2 | -6.9 ± 1.0 |
| C=C[C@@H](C)[Si@H](Cl)c1ccc(OC)cc1 | -30.6 ± 1.0 |
| C=C=CCC1CC(OC)=CC=C1[SiH2]Cl | 18.7 ± 1.0 |
| C=C/C=C\[C@]1(OC)C=C[C@@H]([SiH2]Cl)C=C1 | 13.4 ± 1.0 |
| C=C=CCC1([SiH2]Cl)C=CC(OC)=CC1 | 25.8 ± 1.0 |